Loss of methanol, calculated (electronic energies, gas phase; products apart; closed-shell steps only)

reaction energy, barrier in kJ/mol
- CONC[C@H](Br)C[C@@H]1OP1 → CO.N=C[C@H](Br)C[C@@H]1OP1: -79 ± 3, 261 ± 3
- C=C(OC)C(=O)C=O → C#CC(=O)C=O.CO: 154 ± 1, 321 ± 1
- CCS[C@]1(OC)ONC[C@@H]1C → CCSC1=C(C)CNO1.CO: 81 ± 3, 278 ± 3
- CNC(NOC)N(C)N → CNC(=N)N(C)N.CO: -159 ± 3, 271 ± 9
- C/C=C/[C@H](C)[C@@](O)(CF)OC → C/C=C/C(C)C(=O)CF.CO: 48 ± 3, 181 ± 3
- BCN[C@H]1OC[C@@H](C)N1OC → BCNC1N=C(C)CO1.CO: -101 ± 3, 238 ± 3